[1,3] hydrogen shift, calculated barrier and reaction energy (gas phase, electronic energies; closed-shell steps only)

(barrier, reaction energy; kcal/mol)
- O=C(Br)Cc1ccc(F)cc1 → O/C(Br)=C/c1ccc(F)cc1: 73.4 ± 0.8, 18.3 ± 0.8
- O=C(Br)CF → O/C(Br)=C/F: 78.2 ± 0.3, 21.4 ± 0.4
- CS(=O)C(C=O)/C=C/C(F)F → [CH2-][S+](O)C(C=O)/C=C/C(F)F: 52.3 ± 0.8, 28.5 ± 0.8
- O=C(Br)CCl → O/C(Br)=C/Cl: 74.9 ± 0.3, 19.1 ± 0.3
- C[Si](C)(C)C(C=O)/C=C\S(C)(=O)=O → C=S(=O)(O)/C=C\C(C=O)[Si](C)(C)C: 65.6 ± 0.9, 47.3 ± 0.9
- CC(C)SC(N)S → CC(C)SC([NH3+])[S-]: 31.4 ± 0.5, 19.0 ± 0.5
- C=CC(C=C)C=O → C=C/C(C=O)=C/C: 73.5 ± 0.3, -7.3 ± 0.3
- O=C(Br)C[SiH3] → O/C(Br)=C\[SiH3]: 70.5 ± 0.3, 18.4 ± 0.3
- O=N[C@@H]1C[C@@H]1O → O/N=C1/CC1O: 64.5 ± 0.5, 1.8 ± 0.4
- CSC(C=O)/C=C/C(N)=O → CSC(C=O)/C=C/C(=N)O: 47.1 ± 0.7, 11.0 ± 0.7